Computed reactant, transition state and product (gas phase, electronic energies; machine-learned potential, ±2 kJ/mol)

C/C=[O+]\[B-](F)(F)F → C=COB(F)F.F (loss of hydrogen fluoride)

11
reactant, positions in Å
C -0.25 -0.94 0.59
O 0.92 -0.78 0.23
C -1.35 0.01 0.36
H -0.45 -1.88 1.11
H -2.25 -0.31 0.87
H -1.05 1.01 0.69
H -1.53 0.08 -0.72
B 1.45 0.60 -0.63
F 1.19 1.61 0.23
F 2.74 0.31 -0.83
F 0.66 0.57 -1.73

11
transition state, 150 kJ/mol above the reactant
C -0.30 -0.90 0.66
O 0.97 -0.68 0.45
C -1.31 0.00 0.44
H -0.52 -1.94 0.90
H -2.32 -0.34 0.56
H -1.11 1.06 0.56
H -0.66 0.18 -0.86
B 1.36 0.48 -0.36
F 1.22 1.66 0.28
F 2.51 0.26 -1.00
F 0.24 0.49 -1.48

11
product, 93 kJ/mol relative to the reactant
C -0.33 -0.88 0.66
O 0.97 -0.74 0.26
C -1.27 0.06 0.72
H -0.54 -1.91 0.92
H -2.26 -0.24 1.05
H -1.09 1.10 0.50
H -0.80 0.09 -1.57
B 1.62 0.41 -0.01
F 1.16 1.60 0.33
F 2.80 0.33 -0.57
F -0.18 0.46 -2.14

Bond lengths, start to saddle to product (Å; atoms in order): C3–H7 1.09, 1.46, 2.34; B8–F11 1.35, 1.59, 2.78; H7–F11 2.47, 1.13, 0.92